Computed reactions and their energies (gas phase, electronic energies; products apart; closed-shell steps only; machine-learned potential, ±0.6 kcal/mol)

{"reactant": "CC1=NNC=NC1O", "reactions_kcal_mol": [{"product": "CC#N.N=C/N=C/O", "reaction_energy": 0, "type": "retro-[4+2] cycloaddition"}, {"product": "C/C(C=O)=N/NC=N", "reaction_energy": 12}, {"product": "CC1=C(O)N=C[NH2+][N-]1", "reaction_energy": 41, "type": "hydrogen shift"}, {"product": "C[C@@H]1C(O)=N[C@H]2NN12", "reaction_energy": 16}, {"product": "C[C@@]12N=NCN1[C@H]2O", "reaction_energy": 28}]}

---

{"reactant": "C=C1CCCCC1(N)N", "reactions_kcal_mol": [{"product": "C=C1CCCCC1=N.N", "reaction_energy": 12, "type": "loss of ammonia"}, {"product": "C=CCCC(C)=C(N)N", "reaction_energy": 17}, {"product": "C=C1CCCC=C1N.N", "reaction_energy": 11, "type": "loss of ammonia"}, {"product": "C=C1CCC[CH-]C1(N)[NH3+]", "reaction_energy": 74, "type": "[1,3] hydrogen shift"}, {"product": "C=CCCCCC(=N)N", "reaction_energy": 9}]}